Calculated reaction path (gas phase, electronic energies; machine-learned potential, ±0.6 kcal/mol)

CC(=C=O)C1(Cl)NCS1 → CC(=C=O)C1=NCS1.Cl (loss of hydrogen chloride)

Start (Å)
C -1.34 0.11 1.74
C 0.05 0.09 1.16
C 1.07 -0.33 1.88
O 1.95 -0.68 2.55
C 0.29 0.44 -0.26
Cl -0.41 2.12 -0.56
N -0.20 -0.49 -1.26
C 0.94 -0.43 -2.18
S 1.99 0.31 -0.88
H -2.01 -0.52 1.14
H -1.35 -0.27 2.75
H -1.74 1.13 1.74
H -1.09 -0.22 -1.67
H 0.81 0.26 -3.02
H 1.28 -1.40 -2.52

Saddle point (Å), 8.0 kcal/mol above the start
C -1.34 -0.12 1.58
C 0.12 -0.11 1.20
C 1.08 0.04 2.11
O 1.90 0.15 2.91
C 0.52 -0.10 -0.16
Cl -0.27 2.28 -0.61
N -0.18 -0.57 -1.23
C 0.84 -0.30 -2.24
S 2.09 -0.09 -0.91
H -1.83 -1.00 1.17
H -1.46 -0.14 2.66
H -1.80 0.78 1.17
H -1.12 -0.21 -1.36
H 0.67 0.66 -2.73
H 1.03 -1.13 -2.92

Product (Å), -7.9 kcal/mol from the start
C -1.09 0.11 1.61
C 0.36 -0.14 1.27
C 1.27 -0.36 2.21
O 2.05 -0.56 3.04
C 0.79 -0.15 -0.10
Cl -2.92 0.86 -1.53
N 0.05 0.05 -1.15
C 1.11 -0.11 -2.14
S 2.37 -0.43 -0.82
H -1.72 -0.62 1.12
H -1.25 0.04 2.69
H -1.39 1.10 1.28
H -1.65 0.51 -1.38
H 1.31 0.80 -2.70
H 0.96 -0.97 -2.79

Changing bonds at start, saddle and product (Å; atoms numbered as listed): C5–Cl6 1.85, 2.55, 4.10; N7–H13 1.01, 1.01, 1.78; Cl6–H13 2.68, 2.73, 1.32


Nc1ccc(CO)cc1 → N=C1C=CC(CO)=CC1 (hydrogen shift)

Start (Å)
C -1.01 2.21 0.72
O -2.33 1.97 1.21
C -0.33 0.97 0.23
C 0.83 0.49 0.83
C 1.44 -0.68 0.38
C 0.89 -1.40 -0.68
N 1.53 -2.54 -1.17
C -0.28 -0.92 -1.28
C -0.87 0.24 -0.83
H -0.39 2.68 1.50
H -1.13 2.93 -0.08
H -2.27 1.26 1.84
H 1.27 1.03 1.66
H 2.35 -1.03 0.86
H 2.11 -3.01 -0.50
H 0.92 -3.18 -1.65
H -0.70 -1.47 -2.11
H -1.78 0.60 -1.31

Saddle point (Å), 80.3 kcal/mol above the start
C -0.79 2.22 0.58
O -2.11 2.16 1.11
C -0.26 0.86 0.21
C 0.85 0.35 0.81
C 1.33 -0.95 0.43
C 0.71 -1.55 -0.74
N 1.66 -2.26 -1.33
C -0.59 -1.16 -1.16
C -1.01 0.06 -0.72
H -0.11 2.70 1.28
H -0.87 2.85 -0.31
H -2.10 1.55 1.84
H 1.34 0.89 1.61
H 1.51 -1.66 1.25
H 2.37 -1.64 -0.31
H 1.41 -3.03 -1.95
H -1.15 -1.72 -1.90
H -1.94 0.47 -1.09

Product (Å), 26.5 kcal/mol from the start
C -0.80 2.16 0.59
O -2.12 2.07 1.11
C -0.24 0.82 0.23
C 0.91 0.37 0.75
C 1.46 -0.98 0.41
C 0.84 -1.63 -0.81
N 1.50 -2.54 -1.42
C -0.48 -1.15 -1.21
C -0.98 -0.00 -0.72
H -0.13 2.67 1.29
H -0.89 2.79 -0.30
H -2.09 1.49 1.87
H 1.46 0.97 1.47
H 1.29 -1.65 1.26
H 2.55 -0.95 0.27
H 0.95 -2.92 -2.18
H -1.03 -1.73 -1.94
H -1.95 0.36 -1.04

Changing bonds at start, saddle and product (Å; atoms numbered as listed): N7–H15 1.01, 1.39, 2.55; C5–H15 2.58, 1.45, 1.09